Calculated start, saddle point and product (gas phase, no zero-point energy; from a machine-learned potential, ±0.6 kcal/mol)

C/C=N\CCCCO → CC1NCCCCO1

21
reactant, positions in Å
C 3.052 0.563 -0.777
C 2.174 -0.247 0.136
N 0.904 -0.317 0.119
C 0.151 0.455 -0.859
C -1.160 0.973 -0.276
C -2.250 -0.065 -0.004
C -2.078 -0.910 1.253
O -1.123 -1.940 1.135
H 2.815 0.372 -1.822
H 4.097 0.322 -0.607
H 2.916 1.631 -0.598
H 2.671 -0.848 0.893
H 0.728 1.299 -1.241
H -0.066 -0.206 -1.704
H -0.941 1.521 0.645
H -1.550 1.706 -0.986
H -3.198 0.471 0.098
H -2.356 -0.733 -0.862
H -3.024 -1.401 1.481
H -1.841 -0.249 2.097
H -0.279 -1.510 0.915

21
transition state, 46 kcal/mol above the reactant
C 1.687 -0.940 -1.471
C 1.500 -0.769 -0.011
N 1.236 0.335 0.616
C 0.620 1.516 0.029
C -0.886 1.489 0.292
C -1.586 0.220 -0.206
C -1.625 -0.922 0.831
O -0.393 -1.330 1.281
H 1.093 -1.797 -1.787
H 2.732 -1.182 -1.667
H 1.403 -0.074 -2.057
H 1.713 -1.614 0.624
H 1.075 2.395 0.482
H 0.827 1.545 -1.038
H -1.056 1.594 1.367
H -1.305 2.379 -0.180
H -2.614 0.466 -0.484
H -1.095 -0.138 -1.118
H -2.192 -1.747 0.368
H -2.258 -0.561 1.664
H 0.764 0.022 1.499

21
product, -4 kcal/mol relative to the reactant
C 1.100 -1.413 -0.939
C 0.947 -0.954 0.499
N 1.486 0.365 0.712
C 0.819 1.478 0.049
C -0.687 1.618 0.281
C -1.502 0.571 -0.470
C -1.478 -0.829 0.155
O -0.381 -1.111 1.007
H 0.725 -2.429 -1.046
H 2.156 -1.399 -1.200
H 0.569 -0.777 -1.643
H 1.530 -1.619 1.134
H 1.323 2.385 0.384
H 1.005 1.404 -1.026
H -0.899 1.573 1.352
H -0.988 2.608 -0.067
H -2.545 0.888 -0.529
H -1.141 0.533 -1.500
H -1.553 -1.586 -0.632
H -2.342 -0.952 0.806
H 1.495 0.536 1.709

Bond lengths, start to saddle to product (Å; atoms in order): O8–H21 0.97, 1.79, 2.59; C2–O8 3.84, 2.36, 1.43; N3–H21 1.86, 1.05, 1.01